Calculated barriers (gas phase, no zero-point energy; relative to separate molecules; closed-shell steps only; machine-learned potential)

reactant: C1CC2(CS2)O1.CNC(N)Cl
product: CN[C@@H](Cl)NC[C@]1(S)CCO1
barrier: 175 ± 3 kJ/mol

reactant: C1CC2(CS2)O1.CNC(N)Cl
product: C/N=C(/N)Cl.CC1(S)CCO1
barrier: 228 ± 3 kJ/mol

reactant: CSC1(S)C=NCC1=O
product: CS.O=C1CN=CC1=S
barrier: 169 ± 3 kJ/mol

reactant: CSC1(S)C=NCC1=O
product: C=S.O=C1CNC=C1S
barrier: 172 ± 3 kJ/mol

reactant: CSC1(S)C=NCC1=O
product: C[SH+]C1([S-])C=NCC1=O
barrier: 184 ± 3 kJ/mol

reactant: CSC1(S)C=NCC1=O
product: CS.O=C1C=NC=C1S
barrier: 209 ± 3 kJ/mol

reactant: CSC1(S)C=NCC1=O
product: CSC1=CN=CC1=O.S
barrier: 214 ± 3 kJ/mol

reactant: CSC1(S)C=NCC1=O
product: CS[C@@]12S[C@@H]1NCC2=O
barrier: 246 ± 3 kJ/mol

reactant: CSC1(S)C=NCC1=O
product: CSC1(S)C=NC=C1O
barrier: 337 ± 3 kJ/mol

reactant: C#COCC#CBr
product: C=C=C(Br)C=C=O
barrier: 83 ± 2 kJ/mol

reactant: CC(C)C1C[O+]1C(C)(C)C
product: C[CH+]C(C)COC(C)(C)C
barrier: 71 ± 2 kJ/mol

reactant: CC(C)C1C[O+]1C(C)(C)C
product: CC(C)C/C=[O+]/C(C)(C)C
barrier: 158 ± 2 kJ/mol

reactant: CC(C)C1C[O+]1C(C)(C)C
product: C/C(=[O+]\C(C)(C)C)C(C)C
barrier: 167 ± 2 kJ/mol

reactant: CC(C)C1C[O+]1C(C)(C)C
product: C=CC(C)C.C[O+]=C(C)C
barrier: 275 ± 2 kJ/mol

reactant: CCC(CC)=NC(O)S
product: CCC(CC)=[NH+]C(O)[S-]
barrier: 111 ± 3 kJ/mol

reactant: CCC(CC)=NC(O)S
product: CCC(CC)=NC=S.O
barrier: 153 ± 3 kJ/mol

reactant: CCC(CC)=NC(O)S
product: C/C=C(\CC)NC(O)S
barrier: 273 ± 3 kJ/mol

reactant: CC[C@@H](C)C[C@H](C)S
product: C/C=C\C(C)CC.S
barrier: 292 ± 2 kJ/mol

reactant: CC[C@@H](C)C[C@H](C)S
product: CC=S.CCC(C)C
barrier: 325 ± 2 kJ/mol

reactant: CC[C@@H](C)C[C@H](C)S
product: C.CCC(C)CC=S
barrier: 374 ± 9 kJ/mol